Calculated reactions (electronic energies, gas phase; ±0.7 kcal/mol)

CCC/C(CBr)=C(/C)SC
  Br.C=C(CCC)C(=C)SC   barrier 32.1 kcal/mol  (loss of hydrogen bromide)
  C.CC/C=C(\CBr)C(C)=S   barrier 68.5 kcal/mol  (loss of methane)